Lowest calculated barriers found (gas phase, electronic energies; products apart; closed-shell steps only; ±1.8 kJ/mol)

product, barrier, reaction energy (kJ/mol)

# CC(C)C(O)CC(C)(C)C
CC(C)/C=C/C(C)(C)C.O	286	+45
CC(C)/C=C\C(C)(C)C.O	313	+61
CC(C)(C)C.CC(C)C=O	364	+44
CC(C)C(=O)CC(C)(C)C.[H][H]	365	+80
CC(C)(C)CC=O.CCC	369	+55

---

# C=C(Br)N=C=N
N=C1CC(Br)=N1	164	+38
C=C=NC(=N)Br	177	+47
Br.C=C=NC#N	210	+100
C/C(Br)=N\C#N	214	-37